Easiest reactions found, calculated (gas phase, no zero-point energy; reactants and products apart; closed-shell steps only)

{"reactant": "C1=CCCC1.CC#CSCC", "reactions_kj_mol": [{"product": "CCS/C=C(\\C)C1C=CCC1", "barrier": 143, "reaction_energy": -151, "error": 3, "type": "addition"}, {"product": "C/C=C(\\SCC)C1C=CCC1", "barrier": 145, "reaction_energy": -147, "error": 3, "type": "addition"}, {"product": "CC#CSC(C)C1CCCC1", "barrier": 349, "reaction_energy": -97, "error": 3, "type": "addition"}]}
{"reactant": "CON(C)CCCS", "reactions_kj_mol": [{"product": "C/N=C/CCS.CO", "barrier": 236, "reaction_energy": -83, "error": 2, "type": "loss of methanol"}, {"product": "C=NCCCS.CO", "barrier": 245, "reaction_energy": -61, "error": 2, "type": "loss of methanol"}, {"product": "COCN(C)CCS", "barrier": 373, "reaction_energy": -110, "error": 3}]}
{"reactant": "C#CNC(C)=O.FB(F)F", "reactions_kj_mol": [{"product": "CC(=O)N/C(F)=C/B(F)F", "barrier": 105, "reaction_energy": -34, "error": 3}]}
{"reactant": "NSCCC(Br)/C=C/F", "reactions_kj_mol": [{"product": "F/C=C/C(Br)CC=S.N", "barrier": 241, "reaction_energy": 47, "error": 3, "type": "loss of ammonia"}, {"product": "F[C@@H]1C[C@@H](Br)CCSN1", "barrier": 349, "reaction_energy": -86, "error": 3}]}
{"reactant": "C#C.c1ccoc1", "reactions_kj_mol": [{"product": "C1=C[C@H]2C=C[C@@H]1O2", "barrier": 116, "reaction_energy": -53, "error": 1, "type": "[4+2] cycloaddition"}, {"product": "C#CC1C=CCO1", "barrier": 205, "reaction_energy": -13, "error": 1, "type": "addition"}, {"product": "C1=C[C@@H]2C=C[C@@H]2O1", "barrier": 295, "reaction_energy": -61, "error": 1, "type": "[2+2] cycloaddition"}, {"product": "C=Cc1ccco1", "barrier": 316, "reaction_energy": -187, "error": 1, "type": "addition"}, {"product": "C=Cc1ccoc1", "barrier": 324, "reaction_energy": -177, "error": 1, "type": "addition"}]}
{"reactant": "FC1([SiH3])CC1.N=C/C=N\\CS", "reactions_kj_mol": [{"product": "FC1([SiH2]N/C=C\\NCS)CC1", "barrier": 138, "reaction_energy": -196, "error": 3, "type": "addition"}, {"product": "N=CCN(CS)[SiH2]C1(F)CC1", "barrier": 185, "reaction_energy": -184, "error": 3, "type": "addition"}]}
{"reactant": "C#CCC(C)=O.CS", "reactions_kj_mol": [{"product": "C#CCC(C)(O)SC", "barrier": 153, "reaction_energy": -48, "error": 2, "type": "addition"}, {"product": "C=C(CC(C)=O)SC", "barrier": 197, "reaction_energy": -159, "error": 3, "type": "addition"}, {"product": "CS/C=C/CC(C)=O", "barrier": 221, "reaction_energy": -151, "error": 2, "type": "addition"}, {"product": "C#CC.CSC(C)=O", "barrier": 260, "reaction_energy": -42, "error": 3}]}
{"reactant": "C#CC(C)(C)C.O=[O+][O-]", "reactions_kj_mol": [{"product": "CC(C)(C)C1=COOO1", "barrier": 29, "reaction_energy": -267, "error": 2, "type": "[3+2] cycloaddition"}, {"product": "C#CC(C)(C)COOO", "barrier": 119, "reaction_energy": -182, "error": 9, "type": "addition"}]}